Reactions found by calculation (gas phase, no zero-point energy; relative to separate molecules; products apart, ions in contact)

C=C/C=C(/C)[N:1]([F:2])[CH2:3]Cl>>C=C/C=C(C)\[N:1]=[CH:3]\Cl.[FH:2]
broken N1–F2, C3–H4; formed F2–H4
barrier 37.9 ± 0.7 kcal/mol, ΔE -38.5 ± 0.6 kcal/mol

C/C(=C/C=[CH2:1])[N:2](CCl)[F:3]>>CC(/C=C\[CH2:1][F:3])=[N:2]\CCl
broken N2–F3; formed C1–F3
barrier 38.1 ± 0.6 kcal/mol, ΔE -44.7 ± 0.6 kcal/mol

C=[CH:1]/C=C(/C)[N:2](CCl)[F:3]>>C=[C:1]=C/C(C)=[N:2]/CCl.[FH:3]
broken C1–H4, N2–F3; formed F3–H4
barrier 40.7 ± 0.6 kcal/mol, ΔE -24.1 ± 0.6 kcal/mol

* * *

[F:1][CH:2]1[O:3][SiH2:4]1>>[F:1][SiH2:4][CH:2]=[O:3]
broken F1–C2, O3–Si4; formed F1–Si4
barrier 33.5 ± 0.3 kcal/mol, ΔE -39.7 ± 0.3 kcal/mol

F[CH:1]1O[SiH2:2]1>>F/[CH:1]=[O+]/[SiH2-:2]
broken C1–Si2
barrier 38.0 ± 0.3 kcal/mol, ΔE 30.1 ± 0.3 kcal/mol

F[CH:1]1[O:2][SiH2:3]1>>F[CH2:1][SiH:3]=[O:2]
broken C1–O2, Si3–H4; formed C1–H4
barrier 50.5 ± 0.3 kcal/mol, ΔE -12.2 ± 0.3 kcal/mol

O1[CH:2]([F:1])[SiH2:3]1>>O1[CH:2]=[SiH:3]1.[FH:1]
broken F1–C2, Si3–H4; formed F1–H4
barrier 64.8 ± 0.3 kcal/mol, ΔE 38.0 ± 0.3 kcal/mol

* * *

Br[CH:3]([OH:2])[Br:4].N/C(O)=[C:1](\N)Cl>>Br[CH:3]=[O:2].N[CH:1](Cl)C(=[NH2+])O.[Br-:4]
broken O2–H5, C3–Br4; formed C1–H5
barrier 1.0 ± 0.7 kcal/mol, ΔE -18.0 ± 0.8 kcal/mol

N/C([OH:1])=[C:2](\N)Cl.O[CH:3](Br)[Br:4]>>NC(=[O:1])[CH:2](N)Cl.O[C:3]Br.[BrH:4]
broken O1–H5, C3–Br4, C3–H6; formed C2–H6, H5–Br4
barrier 34.2 ± 0.7 kcal/mol, ΔE 33.4 ± 0.7 kcal/mol

* * *

CCC(N)[C:1](C)([NH2:2])[NH2:3]>>CCC(N)[C:1](C)=[NH:3].[NH3:2]
broken C1–N2, N3–H4; formed N2–H4
barrier 53.8 ± 0.6 kcal/mol, ΔE 11.7 ± 0.6 kcal/mol

CCC(N)C(N)([CH3:1])[NH2:2]>>CC[C@@H](N)[C@@](N)([CH2-:1])[NH3+:2]
broken C1–H3; formed N2–H3
barrier 70.9 ± 0.6 kcal/mol, ΔE 66.1 ± 0.6 kcal/mol

CC(N)(N)[CH:2]([CH2:1]C)[NH2:3]>>CC(N)(N)/[CH:2]=[CH:1]/C.[NH3:3]
broken C1–H4, C2–N3; formed N3–H4
barrier 72.7 ± 0.6 kcal/mol, ΔE 15.9 ± 0.6 kcal/mol

CCC(N)[C:1](N)([CH3:2])[NH2:3]>>CCC(N)[C:1](N)=[CH2:2].[NH3:3]
broken C1–N3, C2–H4; formed N3–H4
barrier 73.3 ± 0.6 kcal/mol, ΔE 13.6 ± 0.6 kcal/mol

CCC(N)[C:1](N)([CH3:2])[NH2:3]>>CCC(N)[C:1](N)=[NH:3].[CH4:2]
broken C1–C2, N3–H4; formed C2–H4
barrier 86.5 ± 0.6 kcal/mol, ΔE 5.9 ± 0.6 kcal/mol